Lowest calculated barriers found (electronic energies, gas phase; products in contact; from a machine-learned potential)

# CC(=O)CCC(=O)C([O-])S(C)(=O)=O

| product | reaction energy (kcal/mol) | barrier (kcal/mol) | kind |
|---|---|---|---|
| C/C([O-])=C\CC(=O)C(O)S(C)(=O)=O | 14 ± 1 | 18 ± 1 | [1,5] hydrogen shift |
| C=S(=O)([O-])C(O)C(=O)CCC(C)=O | 15 ± 1 | 25 ± 1 | [1,4] hydrogen shift |
| CC(=O)CC/C([O-])=C\OS(C)(=O)=O | 6 ± 1 | 36 ± 1 | [1,2] shift of a group |
| COC(C(=O)CCC(C)=O)S(=O)[O-] | -1 ± 1 | 46 ± 1 | [1,3] shift of a group |
| CC(=O)CCC(=O)C(O)=S(C)(=O)[O-] | -2 ± 1 | 50 ± 1 | [1,2] hydrogen shift |

* * *

# O=C(COc1ccccc1)C([O-])C1CCC1

| product | reaction energy (kcal/mol) | barrier (kcal/mol) | kind |
|---|---|---|---|
| [O-]/C(=C\Oc1ccccc1)C(O)C1CCC1 | -8 ± 1 | 17 ± 1 | [1,4] hydrogen shift |
| [O-]C1(COc2ccccc2)C=CCCCO1 | -1 ± 1 | 72 ± 1 |  |

* * *

# CC(=O)C([O-])c1ccccc1

| product | reaction energy (kcal/mol) | barrier (kcal/mol) | kind |
|---|---|---|---|
| CC(=O)C(O)c1[c-]cccc1 | 18 ± 1 | 19 ± 1 | [1,4] hydrogen shift |
| C/C([O-])=C(\O)c1ccccc1 | -5 ± 1 | 40 ± 1 | [1,2] hydrogen shift |
| CC(=O)C(O)c1c[c-]ccc1 | 33 ± 1 | 103 ± 1 | [1,5] hydrogen shift |
| CC(=O)C1/[C-]=C/C=C\C=C/O1 | 99 ± 1 | 112 ± 1 | [1,3] shift of a group |

* * *

# NCCC(=O)C[O-]

| product | reaction energy (kcal/mol) | barrier (kcal/mol) | kind |
|---|---|---|---|
| NC/C=C(\[O-])CO | -13 ± 1 | 13 ± 1 | [1,4] hydrogen shift |
| C=C([O-])CO.C=N | 6 ± 1 | 17 ± 1 |  |
| NCC/C([O-])=C\O | 1 ± 1 | 42 ± 1 | [1,2] hydrogen shift |
| C=C([O-])COCN | -2 ± 1 | 62 ± 1 | [1,4] shift of a group |

* * *

# O=C(C[O-])CC(F)(F)F

| product | reaction energy (kcal/mol) | barrier (kcal/mol) | kind |
|---|---|---|---|
| [O-]/C(=C\C(F)(F)F)CO | -19 ± 1 | 8 ± 1 | [1,4] hydrogen shift |
| [CH2-]OC(=O)CC(F)(F)F | 23 ± 1 | 31 ± 1 | [1,2] shift of a group |
| [O-]/C(=C/O)CC(F)(F)F | 0 ± 1 | 43 ± 1 | [1,2] hydrogen shift |
| OC1([CH-]C(F)(F)F)CO1 | 29 ± 1 | 47 ± 1 |  |
| F[C-](F)F.O=C1COC1 | 51 ± 1 | 62 ± 1 |  |
| O=C(C=C(F)F)CO.[F-] | -7 ± 1 | 68 ± 1 | loss of fluoride |

* * *

# O=C(C[O-])Cc1ccc(Cl)cc1

| product | reaction energy (kcal/mol) | barrier (kcal/mol) | kind |
|---|---|---|---|
| [O-]/C(=C/c1ccc(Cl)cc1)CO | -18 ± 1 | 12 ± 1 | [1,4] hydrogen shift |
| [CH2-]OC(=O)Cc1ccc(Cl)cc1 | 25 ± 1 | 33 ± 1 | [1,2] shift of a group |
| O=C1CO1.[CH2-]c1ccc(Cl)cc1 | 36 ± 1 | 43 ± 1 |  |
| [O-]/C(=C/O)Cc1ccc(Cl)cc1 | 4 ± 1 | 44 ± 1 | [1,2] hydrogen shift |
| O=[C-]COCc1ccc(Cl)cc1 | 43 ± 1 | 66 ± 1 | [1,3] shift of a group |

* * *

# COC([O-])C(C)=O

| product | reaction energy (kcal/mol) | barrier (kcal/mol) | kind |
|---|---|---|---|
| COC(C)([O-])C=O | 4 ± 1 | 7 ± 1 | [1,2] shift of a group |
| C=C([O-])C=O.CO | 4 ± 1 | 23 ± 1 | loss of methanol |
| C=C([O-])C(O)OC | 0 ± 1 | 23 ± 1 | [1,4] hydrogen shift |
| CO/C(O)=C(/C)[O-] | 19 ± 1 | 58 ± 1 | [1,2] hydrogen shift |
| CO/C(O)=C(\C)[O-] | 11 ± 1 | 66 ± 1 | [1,2] hydrogen shift |
| C/C(=C\[O-])OCO | 9 ± 1 | 73 ± 1 |  |

* * *

# CC(=O)C([O-])O

| product | reaction energy (kcal/mol) | barrier (kcal/mol) | kind |
|---|---|---|---|
| CC([O-])(O)C=O | 0 ± 1 | 11 ± 1 | [1,2] shift of a group |
| C=C([O-])C(O)O | -1 ± 1 | 22 ± 1 | [1,4] hydrogen shift |
| C[C-]=O.O=CO | 16 ± 1 | 31 ± 1 | dissociation |
| CC([O-])=C(O)O | 14 ± 1 | 55 ± 1 | [1,2] hydrogen shift |

* * *

# CC(=O)C([O-])c1ccc(F)cc1

| product | reaction energy (kcal/mol) | barrier (kcal/mol) | kind |
|---|---|---|---|
| C=C([O-])C(O)c1ccc(F)cc1 | -5 ± 1 | 18 ± 1 | [1,4] hydrogen shift |
| CC(=O)C(O)c1[c-]cc(F)cc1 | 16 ± 1 | 18 ± 1 | [1,4] hydrogen shift |
| CC([O-])(C=O)c1ccc(F)cc1 | 2 ± 1 | 18 ± 1 | [1,2] shift of a group |
| C/C([O-])=C(\O)c1ccc(F)cc1 | -4 ± 1 | 40 ± 1 | [1,2] hydrogen shift |
| CC(=O)C(O)c1c[c-]c(F)cc1 | 24 ± 1 | 99 ± 1 | [1,5] hydrogen shift |

* * *

# CC(=O)C(N)[O-]

| product | reaction energy (kcal/mol) | barrier (kcal/mol) | kind |
|---|---|---|---|
| CC(N)([O-])C=O | 1 ± 1 | 15 ± 1 | [1,2] shift of a group |
| C=C([O-])C(N)O | -5 ± 1 | 19 ± 1 | [1,4] hydrogen shift |
| C[C-]=O.NC=O | 13 ± 1 | 27 ± 1 | dissociation |
| CC([O-])(O)C=N | -3 ± 1 | 33 ± 1 |  |
| C/C([O-])=C(\N)O | 3 ± 1 | 62 ± 1 | [1,2] hydrogen shift |

* * *

# CC(=O)CC(=O)C[O-]

| product | reaction energy (kcal/mol) | barrier (kcal/mol) | kind |
|---|---|---|---|
| C/C([O-])=C\C(=O)CO | -27 ± 1 | 6 ± 1 | [1,4] hydrogen shift |
| C=C([O-])CC(=O)CO | -12 ± 1 | 6 ± 1 | [1,6] hydrogen shift |

* * *

# CCC([O-])C(=O)CC1CC1

| product | reaction energy (kcal/mol) | barrier (kcal/mol) | kind |
|---|---|---|---|
| CCC(O)/C([O-])=C\C1CC1 | -9 ± 1 | 19 ± 1 | [1,4] hydrogen shift |
| CCC([O-])(C=O)CC1CC1 | 2 ± 1 | 23 ± 1 | [1,2] shift of a group |
| CC[C@H](O)C(=O)C[C@@H]1[CH-]C1 | 31 ± 1 | 36 ± 1 | [1,6] hydrogen shift |
| [CH2-][C@H]1CO[C@H](CC)C(=O)C1 | 20 ± 1 | 38 ± 1 | [1,6] shift of a group |
| [CH2-][C@H]1CO[C@@H](CC)C(=O)C1 | 20 ± 1 | 39 ± 1 | [1,6] shift of a group |
| CC/C(O)=C(\[O-])CC1CC1 | 5 ± 1 | 43 ± 1 | [1,2] hydrogen shift |
| [CH2-]C[C@H]1CC(=O)[C@@H](CC)O1 | 23 ± 2 | 62 ± 2 |  |
| CCC1OCC[CH-]CC1=O | 17 ± 1 | 65 ± 2 | [1,5] shift of a group |
| C=C([O-])C(CC)OC1CC1 | 9 ± 1 | 74 ± 1 | [1,4] shift of a group |